Hydrogen shift, calculated reaction energy and barrier (gas phase, electronic energies; closed-shell steps only; machine-learned potential)

(reaction energy, barrier; kJ/mol)
CC1=CCNC=C1C → CC1=[C-]C[NH2+]C=C1C: +306 ± 2, 392 ± 3
C=C(F)C1=NNCC(C)O1 → C=C(F)C1=N[NH2+]C[C-](C)O1: +286 ± 3, 322 ± 3
CC1CNNC(Br)=N1 → CC1=N[C-](Br)N[NH2+]C1: +284 ± 2, 352 ± 2
CO[C@@H]1O[C@@H](C)[C@@H]1C → CO[C@@H]1[OH+][C@@H](C)[C-]1C: +386 ± 2, 403 ± 1
CC1C(CO)=CNCN1C → CC1C(CO)=C[N-]C[NH+]1C: +127 ± 3, 222 ± 3
CCC1COCC1=S → CCC1=C([S-])C[OH+]C1: +209 ± 2, 263 ± 2
C1=NSNC1 → C1=CN[SH+][N-]1: +153 ± 2, 231 ± 1
O=C1NCNC1=C=S → [O-]C1=NC[NH2+]C1=C=S: +161 ± 2, 286 ± 2
C[C@@H]1ON[C@@H]2C[C@]12C → C[C@@H]1O[NH2+][C@@H]2[CH-][C@]12C: +289 ± 2, 306 ± 2
CN1CC[C@@H]2C[C@@]21Br → C[NH+]1C[CH-]C2CC21Br: +308 ± 2, 328 ± 2